Calculated relative energies of isomers, kJ/mol (electronic energies, gas phase; best shapes found)

C/C(N)=C/CCC=S < C[C@@H](N)[C@@H]1CCC1=S < C=C(S)C(=C)C(C)N < CC(N)C1=C(S)CC1
0, 15 ± 2, 19 ± 2, 38 ± 2

---

C=NC(=O)C(=O)N(C)CCO < C=NC(=O)C1(O)OCCN1C < C=NC(=O)C(=O)OCCNC < C=N[C@@]1(O)O[C@]12OCCN2C
0, 34 ± 3, 36 ± 3, 124 ± 3

---

NCN=C=S < C=NC(N)=S < N#CSCN < N/C=N/C=S
0, 14 ± 2, 15 ± 1, 17 ± 2

---

C=C1OC(F)(C=N)C=C1C < CC1(/C=C(\F)C=N)CC1=O < C[C@@]12C[C@]1(O)[C@H]2C(F)=C=N
0, 139 ± 3, 283 ± 3